Isomers, calculated energies in kcal/mol (electronic energies, gas phase; best shapes found; from a machine-learned potential, ±0.5 kcal/mol)

| isomer | energy |
|---|---|
| CC(=O)CCC(=O)OC(=O)CCCO | 0.0 |
| C/C(O)=C/CC(=O)OC(=O)CCCO | 10.4 |
| CC(=O)CCC(=O)O/C(O)=C/CCO | 13.7 |

---

| isomer | energy |
|---|---|
| N/N=C(\F)C(N)=O | 0.0 |
| N=C(O)/C(F)=N/N | 13.3 |
| N=N/C(F)=C(\N)O | 28.2 |